Easiest reactions found, calculated (gas phase, electronic energies; products apart, ions in contact; closed-shell steps only)

Reactant: COCC(C)(CO)OC
Product: C=C(CO)COC.CO
Reaction energy: 77 ± 2 kJ/mol
Barrier: 298 ± 2 kJ/mol

Reactant: COCC(C)(CO)OC
Product: C=O.COC(C)(C)CO
Reaction energy: 27 ± 2 kJ/mol
Barrier: 377 ± 8 kJ/mol

Reactant: COCC(C)(CO)OC
Product: CCC(CO)(OC)OC
Reaction energy: -17 ± 2 kJ/mol
Barrier: 389 ± 2 kJ/mol

Reactant: COCC(C)(CO)OC
Product: C.CC1(CO)COCO1
Reaction energy: -30 ± 2 kJ/mol
Barrier: 424 ± 2 kJ/mol

---

Reactant: CP(C)CC(=O)Cc1ccco1
Product: CP(C)C/C(O)=C\c1ccco1
Reaction energy: 31 ± 4 kJ/mol
Barrier: 280 ± 4 kJ/mol

Reactant: CP(C)CC(=O)Cc1ccco1
Product: CP(C)CC1=C[C@H]2OC=C[C@H]2O1
Reaction energy: 61 ± 4 kJ/mol
Barrier: 285 ± 4 kJ/mol

Reactant: CP(C)CC(=O)Cc1ccco1
Product: C=C1CC=CO1.CP(C)C=C=O
Reaction energy: 170 ± 4 kJ/mol
Barrier: 287 ± 4 kJ/mol

---

Reactant: C=CN(N)/C=C/OC
Product: CO[C@H]1C=N[C@@H](N)C1
Reaction energy: -187 ± 2 kJ/mol
Barrier: 311 ± 9 kJ/mol

Reactant: C=CN(N)/C=C/OC
Product: CO/C=C/C/C=N/N
Reaction energy: -55 ± 2 kJ/mol
Barrier: 323 ± 2 kJ/mol

---

Reactant: CC(=O)Cc1ccc(Cl)cc1
Product: C=C(O)Cc1ccc(Cl)cc1
Reaction energy: 48 ± 3 kJ/mol
Barrier: 292 ± 3 kJ/mol

Reactant: CC(=O)Cc1ccc(Cl)cc1
Product: C[C@H]1C=C2C=CC(Cl)=C[C@@H]2O1
Reaction energy: 154 ± 3 kJ/mol
Barrier: 340 ± 3 kJ/mol

Reactant: CC(=O)Cc1ccc(Cl)cc1
Product: C.O=C=Cc1ccc(Cl)cc1
Reaction energy: 99 ± 3 kJ/mol
Barrier: 348 ± 3 kJ/mol

Reactant: CC(=O)Cc1ccc(Cl)cc1
Product: O=C1CC2=CCC(Cl)=CC2C1
Reaction energy: 73 ± 3 kJ/mol
Barrier: 398 ± 9 kJ/mol

---

Reactant: C=C=C[S+](C)OCOC
Product: C=C(/C=[S+]/C)OC.C=O
Reaction energy: -77 ± 3 kJ/mol
Barrier: 135 ± 3 kJ/mol

Reactant: C=C=C[S+](C)OCOC
Product: C=C/C=[S+]\C.COC=O
Reaction energy: -157 ± 3 kJ/mol
Barrier: 146 ± 3 kJ/mol

Reactant: C=C=C[S+](C)OCOC
Product: C/[O+]=C\O.C=C=CSC
Reaction energy: -70 ± 3 kJ/mol
Barrier: 268 ± 3 kJ/mol

Reactant: C=C=C[S+](C)OCOC
Product: C=C=C[S+]=C.COCO
Reaction energy: 67 ± 3 kJ/mol
Barrier: 276 ± 3 kJ/mol

Reactant: C=C=C[S+](C)OCOC
Product: COCO/C=C\C=[S+]/C
Reaction energy: -148 ± 3 kJ/mol
Barrier: 280 ± 3 kJ/mol

Reactant: C=C=C[S+](C)OCOC
Product: C=C=C[S+](C)OC.C=O
Reaction energy: 31 ± 3 kJ/mol
Barrier: 295 ± 3 kJ/mol

Reactant: C=C=C[S+](C)OCOC
Product: C=O.CC1=C[S+](C)OC1
Reaction energy: -109 ± 3 kJ/mol
Barrier: 372 ± 3 kJ/mol

---

Reactant: C=C[C@H]1O[C@]1(Cl)[C@H](C)O
Product: CC(O)C(=O)/C=C\CCl
Reaction energy: -93 ± 3 kJ/mol
Barrier: 167 ± 3 kJ/mol

Reactant: C=C[C@H]1O[C@]1(Cl)[C@H](C)O
Product: C=C[C@H](Cl)C(=O)[C@H](C)O
Reaction energy: -76 ± 3 kJ/mol
Barrier: 168 ± 3 kJ/mol

Reactant: C=C[C@H]1O[C@]1(Cl)[C@H](C)O
Product: C=CC(=O)[C@H](Cl)[C@H](C)O
Reaction energy: -90 ± 3 kJ/mol
Barrier: 233 ± 3 kJ/mol

Reactant: C=C[C@H]1O[C@]1(Cl)[C@H](C)O
Product: C=CC(O)/C(Cl)=C(\C)O
Reaction energy: -49 ± 3 kJ/mol
Barrier: 291 ± 3 kJ/mol

---

Reactant: Fc1cc[nH]c1F
Product: FC1=CCN=C1F
Reaction energy: 5 ± 2 kJ/mol
Barrier: 179 ± 2 kJ/mol

Reactant: Fc1cc[nH]c1F
Product: FC1=CC=NC1F
Reaction energy: 41 ± 2 kJ/mol
Barrier: 208 ± 2 kJ/mol

---

Reactant: COCCC(=O)CC(=O)OC
Product: C=CC(=O)CC(=O)OC.CO
Reaction energy: 68 ± 2 kJ/mol
Barrier: 229 ± 2 kJ/mol

Reactant: COCCC(=O)CC(=O)OC
Product: COCC/C(O)=C\C(=O)OC
Reaction energy: 7 ± 2 kJ/mol
Barrier: 255 ± 2 kJ/mol

Reactant: COCCC(=O)CC(=O)OC
Product: COC/C=C1/CC(O)(OC)O1
Reaction energy: 146 ± 2 kJ/mol
Barrier: 257 ± 2 kJ/mol

Reactant: COCCC(=O)CC(=O)OC
Product: COC/C=C(\O)CC(=O)OC
Reaction energy: 31 ± 2 kJ/mol
Barrier: 311 ± 2 kJ/mol

Reactant: COCCC(=O)CC(=O)OC
Product: C=COC.COC(=O)CC=O
Reaction energy: 109 ± 2 kJ/mol
Barrier: 313 ± 2 kJ/mol

Reactant: COCCC(=O)CC(=O)OC
Product: CCOC.COC(=O)C=C=O
Reaction energy: 92 ± 2 kJ/mol
Barrier: 380 ± 2 kJ/mol

Reactant: COCCC(=O)CC(=O)OC
Product: C=O.COCCC(=O)C[C]O
Reaction energy: 354 ± 2 kJ/mol
Barrier: 437 ± 2 kJ/mol

---

Reactant: NC1CSC(N=O)=CN1
Product: [NH3+]C1CS/C(=N/[O-])C=N1
Reaction energy: 147 ± 3 kJ/mol
Barrier: 183 ± 3 kJ/mol

Reactant: NC1CSC(N=O)=CN1
Product: N=CCSC(C=N)N=O
Reaction energy: 95 ± 3 kJ/mol
Barrier: 192 ± 3 kJ/mol

Reactant: NC1CSC(N=O)=CN1
Product: N=CCS/C(=C\N)N=O
Reaction energy: 34 ± 3 kJ/mol
Barrier: 287 ± 3 kJ/mol

Reactant: NC1CSC(N=O)=CN1
Product: N=CC(N=O)S/C=C/N
Reaction energy: 94 ± 3 kJ/mol
Barrier: 289 ± 3 kJ/mol

---

Reactant: O=CSC(N=O)S/N=C1/CO1
Product: O=CS[C@H]1[N-]O[C@@]2(CO2)N=[S+]1
Reaction energy: 69 ± 4 kJ/mol
Barrier: 126 ± 3 kJ/mol

Reactant: O=CSC(N=O)S/N=C1/CO1
Product: O=CSC1=NOC2(CO2)NS1
Reaction energy: -114 ± 3 kJ/mol
Barrier: 177 ± 3 kJ/mol

Reactant: O=CSC(N=O)S/N=C1/CO1
Product: O=CS/C(=N/O)S/N=C1/CO1
Reaction energy: -68 ± 3 kJ/mol
Barrier: 253 ± 3 kJ/mol

---

Reactant: C=CC(=C)SOC(C)CCN
Product: C=CC(C)=S.CC(=O)CCN
Reaction energy: -54 ± 3 kJ/mol
Barrier: 152 ± 3 kJ/mol

Reactant: C=CC(=C)SOC(C)CCN
Product: C=CC(=C)SOC(C)C=C.N
Reaction energy: 63 ± 3 kJ/mol
Barrier: 286 ± 3 kJ/mol

Reactant: C=CC(=C)SOC(C)CCN
Product: C=C1SO[C@](C)(CCN)[C@@H]1C
Reaction energy: -72 ± 3 kJ/mol
Barrier: 404 ± 3 kJ/mol

Reactant: C=CC(=C)SOC(C)CCN
Product: C=C[C@]1(C)SO[C@@H](C)[C@@H]1CN
Reaction energy: -55 ± 3 kJ/mol
Barrier: 411 ± 4 kJ/mol

Reactant: C=CC(=C)SOC(C)CCN
Product: C=C[C@H]1CC[C@@H](CCN)OS1
Reaction energy: -61 ± 3 kJ/mol
Barrier: 438 ± 4 kJ/mol

---

Reactant: C=C(C)N(C(N)O)N1CO1
Product: CC(C)=NN1CO1.N=CO
Reaction energy: 0 ± 3 kJ/mol
Barrier: 149 ± 3 kJ/mol

Reactant: C=C(C)N(C(N)O)N1CO1
Product: C=C(C)N(C=O)N1CO1.N
Reaction energy: -1 ± 3 kJ/mol
Barrier: 163 ± 3 kJ/mol